[R]CC(Br)COC (loss of hydrogen bromide): calculated barriers against R (gas phase, no zero-point energy; products apart; closed-shell steps only; lowest routes found; ±2 kJ/mol)

R = hydroxy: COCC(Br)CO → Br.COC/C=C/O

| R | barrier relative to R = H (kJ/mol) | reaction energy (kJ/mol) |
|---|---|---|
| trifluoromethoxy | 37 | 91 |
| acetoxy | 10 | 90 |
| H | 0 | 103 |
| methoxy | -2 | 73 |
| ethyl | -2 | 94 |
| hydroxy | 0 | 83 |
(R = H: 238 kJ/mol)